Loss of isocyanic acid: 5 computed examples (gas phase, electronic energies; products apart; closed-shell steps only; ±0.6 kcal/mol)

reaction energy, barrier in kcal/mol
O=C=NC1(O)CCC1 | N=C=O.O=C1CCC1 | 7.5 | 46.3
CCC(O)(COCN)N=C=O | CCC(=O)COCN.N=C=O | 12.6 | 47.0
CC#CC(C)OC=N | CC=C=CC.N=C=O | -7.4 | 51.4
CCC(C)=C=C(N)C(N)=O | CCC(C)C#CN.N=C=O | 26.6 | 60.8
NC(=O)C1CCN1 | C1CNC1.N=C=O | 21.9 | 98.9